Easiest computed reactions found for COCOC[SiH3], by partner (electronic energies, gas phase; reactants and products apart; closed-shell steps only; from a machine-learned potential, ±0.6 kcal/mol)

| partner | products | barrier (kcal/mol) | reaction energy (kcal/mol) |
|---|---|---|---|
| diazomethane | COCOC[SiH2]C.N#N | 29.9 | -82.0 |
| formonitrile oxide | COC[O+](/C=N\[O-])C[SiH3] | 31.8 | 31.1 |
| isoprene | C/C=C(/C)C[SiH2]COCOC | 32.0 | -30.9 |
| hydrogen chloride | CO.[SiH3]COCCl | 32.7 | 2.2 |
| dimethylborane | COCOC([SiH3])B(C)C.[H][H] | 36.6 | -1.1 |
| ethanol | CCO[SiH2]COCOC.[H][H] | 40.9 | -19.1 |
| imidazole | COCOC[SiH2]C1N=CCN1 | 43.3 | 2.8 |
| ammonia | COCOC[SiH2]N.[H][H] | 44.0 | -4.9 |
| nitrone | C=NC.COCOCO[SiH3] | 45.0 | -58.4 |
| hydrogen cyanide | C=N[SiH2]COCOC | 57.8 | -22.3 |
| methyl vinyl ether | COCOC[SiH2]C(C)OC | 62.5 | -21.8 |